Computed reactions, easiest found (gas phase, electronic energies; products apart; machine-learned potential)

Reactions of NC(=O)CC(CC=O)c1ccc(F)cc1
- N=C(O)CC(CC=O)c1ccc(F)cc1: barrier 197 ± 4 kJ/mol; ΔE 52 ± 4 kJ/mol
- CC(CC=O)c1ccc(F)cc1.N=C=O: barrier 366 ± 4 kJ/mol; ΔE 68 ± 4 kJ/mol

Reactions of NC12CC(=O)ON(C1)C(=S)O2
- [NH2+]=C1CC(=O)ON(C([O-])=S)C1: barrier 96 ± 3 kJ/mol; ΔE 61 ± 3 kJ/mol
- NC1=CN(C(O)=S)OC(=O)C1: barrier 125 ± 3 kJ/mol; ΔE -14 ± 3 kJ/mol
- NC12CN=C(O1)SOC(=O)C2: barrier 155 ± 9 kJ/mol; ΔE -12 ± 3 kJ/mol

Reactions of CCSON(C)NCl
- C/N=N/Cl.CCSO: barrier 46 ± 9 kJ/mol; ΔE -94 ± 2 kJ/mol